Easiest reactions found, calculated (gas phase, electronic energies; reactants and products apart; from a machine-learned potential)

N=C1OC1CO.S=C1NCSN1
→ N#CC(O)CO.SC1=NCSN1: barrier 167 ± 4 kJ/mol; reaction energy -78 ± 4 kJ/mol

CC1=NC(SS)CC(=O)C1
→ CC1CC(=O)CC2N1S2=S: barrier 139 ± 3 kJ/mol; reaction energy +98 ± 3 kJ/mol
→ C=C1CC(=O)CC(SS)N1: barrier 281 ± 3 kJ/mol; reaction energy +14 ± 3 kJ/mol  ([1,3] hydrogen shift)
→ C=C=NC(CC(=C)O)SS: barrier 318 ± 3 kJ/mol; reaction energy +173 ± 3 kJ/mol

F/C(Br)=C1/C2=NSC1CN2
→ F/C(Br)=C\C1CN=C=NS1: barrier 184 ± 9 kJ/mol; reaction energy -124 ± 3 kJ/mol
→ F/C(Br)=C1/C2=NCC1SN2: barrier 204 ± 9 kJ/mol; reaction energy +7 ± 3 kJ/mol  ([1,3] hydrogen shift)
→ F[C@@]1(Br)C2=C3NC[C@@H]2SN31: barrier 234 ± 9 kJ/mol; reaction energy +124 ± 9 kJ/mol  (ring closure (ring of 4))

C#C[N+]1=CC[SiH-]C1
→ C=C=[N+]1C[Si-]2CC12: barrier 139 ± 2 kJ/mol; reaction energy +1 ± 2 kJ/mol

CC(=O)C(C)C(C)(C)Cl
→ C=C(C)C(C)C(C)=O.Cl: barrier 199 ± 3 kJ/mol; reaction energy +81 ± 3 kJ/mol  (loss of hydrogen chloride)
→ C=C(O)C(C)C(C)(C)Cl: barrier 289 ± 3 kJ/mol; reaction energy +45 ± 3 kJ/mol  ([1,3] hydrogen shift)
→ CC(=O)[C@@H](C)[C@H](C)CCl: barrier 315 ± 3 kJ/mol; reaction energy +15 ± 3 kJ/mol
→ C=CC(C)(C)Cl.CC=O: barrier 363 ± 3 kJ/mol; reaction energy +126 ± 3 kJ/mol  (loss of acetaldehyde)
→ C=C=O.CCC(C)(C)Cl: barrier 379 ± 3 kJ/mol; reaction energy +111 ± 3 kJ/mol  (loss of ketene)
→ C.CC(=C=O)C(C)(C)Cl: barrier 381 ± 3 kJ/mol; reaction energy +106 ± 3 kJ/mol  (loss of methane)

C=C(O)/N=N\C(C)OC
→ COC(C)N1CC(O)=N1: barrier 155 ± 3 kJ/mol; reaction energy -38 ± 3 kJ/mol  (ring closure (ring of 4))
→ C=C(O)N/N=C/C.C=O: barrier 182 ± 3 kJ/mol; reaction energy -11 ± 3 kJ/mol  (loss of formaldehyde)
→ COC(C)/N=N\C(C)=O: barrier 228 ± 3 kJ/mol; reaction energy -66 ± 3 kJ/mol  ([1,3] hydrogen shift)
→ C=C(O)[N-]/[NH+]=C(/C)OC: barrier 240 ± 3 kJ/mol; reaction energy -6 ± 3 kJ/mol  ([1,2] hydrogen shift)
→ CO/C(C)=N/N=C(/C)O: barrier 240 ± 3 kJ/mol; reaction energy -191 ± 3 kJ/mol  ([1,5] hydrogen shift)

CC[C@@]1(N)O[C@@H]1O[C@](C)(F)S
→ CC[C@@H](N)C(=O)O[C@](C)(F)S: barrier 106 ± 3 kJ/mol; reaction energy -110 ± 3 kJ/mol
→ C/C=C(/N)[C@H](O)O[C@](C)(F)S: barrier 143 ± 3 kJ/mol; reaction energy -35 ± 3 kJ/mol
→ CC[C@@]1(N)O[C@@H]1OC(C)=S.F: barrier 164 ± 3 kJ/mol; reaction energy +20 ± 3 kJ/mol  (loss of hydrogen fluoride)
→ CC(F)=S.CC[C@@]1(N)O[C@@H]1O: barrier 182 ± 3 kJ/mol; reaction energy +56 ± 3 kJ/mol
→ C=C(F)O[C@H]1O[C@]1(N)CC.S: barrier 257 ± 3 kJ/mol; reaction energy +107 ± 3 kJ/mol  (loss of hydrogen sulfide)

C/C=N/CC/C(C)=N\C
→ C=N[C@@]1(C)CCN[C@H]1C: barrier 168 ± 3 kJ/mol; reaction energy -25 ± 3 kJ/mol